Calculated barriers (gas phase, no zero-point energy; closed-shell steps only; ±0.8 kcal/mol)

Reactant: CC(C)C(O)/C=C/c1cccs1
Product: CC(C)C=C=Cc1cccs1.O
Barrier: 78.7 kcal/mol

Reactant: CC(C)C(O)/C=C/c1cccs1
Product: CCC.O=C/C=C/c1cccs1
Barrier: 88.5 kcal/mol